Calculated start, saddle point and product (electronic energies, gas phase; from a machine-learned potential, ±0.7 kcal/mol)

CC(=O)OCC(CCl)C(=O)[O-] → CC(=O)OCC1COC1=O.[Cl-] (loss of chloride)

19
reactant, positions in Å
C 0.768 0.670 -0.371
C -0.453 1.555 -0.369
C -1.491 1.083 -1.450
O -0.991 0.788 -2.553
O -2.684 1.082 -1.082
O 0.347 -0.640 0.076
C 1.270 -1.594 0.066
C 0.677 -2.905 0.502
O 2.429 -1.434 -0.242
C -1.124 1.656 0.979
Cl -0.025 2.386 2.238
H 1.549 1.020 0.303
H 1.149 0.585 -1.385
H -0.117 2.550 -0.675
H -0.195 -3.131 -0.108
H 1.421 -3.690 0.411
H 0.346 -2.825 1.536
H -1.995 2.295 0.930
H -1.407 0.684 1.364

19
transition state, 17 kcal/mol above the reactant
C 0.817 0.683 -0.335
C -0.398 1.559 -0.472
C -1.423 1.042 -1.479
O -1.231 0.782 -2.655
O -2.509 0.947 -0.783
O 0.355 -0.632 0.039
C 1.277 -1.589 0.073
C 0.669 -2.893 0.512
O 2.443 -1.432 -0.203
C -1.367 1.565 0.678
Cl 0.041 2.369 2.342
H 1.486 1.049 0.439
H 1.333 0.612 -1.290
H -0.064 2.567 -0.714
H -0.216 -3.105 -0.082
H 1.400 -3.687 0.412
H 0.357 -2.805 1.552
H -1.979 2.423 0.870
H -1.515 0.681 1.265

19
product, +3 kcal/mol relative to the reactant
C 0.815 0.673 -0.212
C -0.385 1.541 -0.467
C -1.389 1.025 -1.487
O -1.401 0.724 -2.645
O -2.428 0.977 -0.615
O 0.326 -0.666 0.028
C 1.241 -1.635 0.036
C 0.612 -2.957 0.377
O 2.415 -1.472 -0.191
C -1.560 1.459 0.498
Cl 0.508 2.922 2.322
H 1.334 1.037 0.674
H 1.480 0.652 -1.072
H -0.054 2.560 -0.647
H -0.273 -3.120 -0.234
H 1.335 -3.751 0.224
H 0.299 -2.939 1.419
H -1.914 2.401 0.893
H -1.486 0.703 1.269

Changing bonds at start, saddle and product (Å; atoms numbered as listed): C10-Cl11 1.82, 2.32, 3.12; O5-C10 2.65, 1.95, 1.49


CCCC(C(=O)[O-])c1ccccc1 → CCC/C(=C(/[O-])O)c1ccccc1 ([1,3] hydrogen shift)

26
reactant, positions in Å
C 1.329 -0.869 0.466
C 0.022 -1.343 -0.175
C -0.532 -2.580 0.611
O -0.659 -2.411 1.846
O -0.770 -3.591 -0.081
C 2.013 0.264 -0.286
C 3.314 0.697 0.375
C -0.988 -0.228 -0.236
C -1.530 0.320 0.934
C -2.447 1.361 0.871
C -2.849 1.881 -0.358
C -2.324 1.341 -1.527
C -1.404 0.298 -1.461
H 2.009 -1.725 0.530
H 1.116 -0.569 1.495
H 0.225 -1.673 -1.196
H 1.334 1.118 -0.354
H 2.211 -0.053 -1.315
H 3.128 1.058 1.388
H 4.009 -0.141 0.450
H 3.810 1.495 -0.181
H -1.243 -0.123 1.878
H -2.862 1.764 1.786
H -3.564 2.692 -0.403
H -2.631 1.729 -2.490
H -1.001 -0.122 -2.373

26
transition state, 52 kcal/mol above the reactant
C 1.317 -0.833 0.386
C -0.064 -1.291 -0.087
C -0.494 -2.477 0.776
O -0.860 -2.550 1.938
O -0.354 -3.502 -0.061
C 2.009 0.165 -0.533
C 3.355 0.618 0.018
C -1.033 -0.158 -0.109
C -1.685 0.289 1.053
C -2.568 1.364 1.018
C -2.827 2.030 -0.176
C -2.192 1.603 -1.339
C -1.312 0.526 -1.301
H 1.962 -1.711 0.496
H 1.246 -0.378 1.391
H -0.088 -2.634 -0.811
H 1.362 1.035 -0.676
H 2.136 -0.292 -1.517
H 3.231 1.093 0.993
H 4.027 -0.232 0.152
H 3.848 1.334 -0.642
H -1.494 -0.237 1.979
H -3.055 1.687 1.931
H -3.517 2.864 -0.202
H -2.393 2.101 -2.280
H -0.835 0.176 -2.208

26
product, +17 kcal/mol relative to the reactant
C 1.378 -0.608 0.024
C 0.028 -0.852 0.650
C -0.337 -2.150 1.085
O -1.355 -2.526 1.664
O 0.584 -3.182 0.821
C 1.421 -0.735 -1.504
C 2.779 -0.377 -2.092
C -0.884 0.258 0.734
C -2.162 0.187 1.356
C -3.008 1.282 1.418
C -2.655 2.519 0.876
C -1.415 2.618 0.255
C -0.559 1.527 0.178
H 2.145 -1.267 0.452
H 1.731 0.395 0.291
H 1.306 -2.813 0.309
H 0.646 -0.090 -1.925
H 1.148 -1.756 -1.783
H 3.047 0.652 -1.843
H 3.562 -1.023 -1.690
H 2.795 -0.472 -3.179
H -2.459 -0.756 1.786
H -3.970 1.167 1.907
H -3.322 3.369 0.931
H -1.105 3.557 -0.188
H 0.379 1.665 -0.340

Changing bonds at start, saddle and product (Å; atoms numbered as listed): C2-H16 1.09, 1.53, 2.36; O5-H16 2.43, 1.18, 0.96